Easiest reactions found, calculated (gas phase, no zero-point energy; relative to separate molecules; products apart, ions in contact; closed-shell steps only; machine-learned potential)

BC(=C)C(=O)CCl

| product | reaction energy (kcal/mol) | barrier (kcal/mol) |
|---|---|---|
| BC1=C(CCl)OC1 | 16.3 ± 0.5 | 41.3 ± 0.5 |
| C=C1BOC1CCl | -24.6 ± 0.5 | 46.7 ± 0.5 |
| BC(=C)/C(O)=C\Cl | 12.4 ± 0.5 | 66.3 ± 0.5 |

CC1(Br)C/C(=C/N)N([SiH3])OP1

| product | reaction energy (kcal/mol) | barrier (kcal/mol) |
|---|---|---|
| CC(Br)(C/C(CN)=N\[SiH3])P=O | -30.2 ± 0.8 | 4.0 ± 0.8 |
| Br.CC1=C/C(=C/N)N([SiH3])OP1 | 16.3 ± 0.8 | 50.4 ± 0.8 |
| Br.CC1=PON([SiH3])/C(=C\N)C1 | 16.1 ± 0.8 | 51.4 ± 0.8 |

CC1(C)OCOCC1Cl

| product | reaction energy (kcal/mol) | barrier (kcal/mol) |
|---|---|---|
| CC1(C)C=COCO1.Cl | 14.9 ± 0.6 | 60.3 ± 0.6 |
| C=C(C)C(Cl)COCO | 15.7 ± 0.6 | 73.1 ± 0.6 |
| CC(C)=C(Cl)COCO | 14.7 ± 0.6 | 84.1 ± 0.7 |
| C=C(Cl)C(C)(C)OCO | 13.5 ± 0.6 | 84.8 ± 0.6 |
| CC(C)C(Cl)COC=O | -11.1 ± 0.7 | 86.3 ± 2.1 |
| CC(Cl)C(C)(C)OC=O | -14.0 ± 0.6 | 91.5 ± 2.1 |

O=COOCCCl

| product | reaction energy (kcal/mol) | barrier (kcal/mol) |
|---|---|---|
| O=CCCl.O=CO | -53.8 ± 0.5 | 37.0 ± 0.5 |

N#C/C=C/[B-](O)(O)CC=O

| product | reaction energy (kcal/mol) | barrier (kcal/mol) |
|---|---|---|
| N#C/C=C/B([O-])CC=O.O | 15.8 ± 0.7 | 41.8 ± 0.7 |

CN(C(=O)Cl)N(N)CN

| product | reaction energy (kcal/mol) | barrier (kcal/mol) |
|---|---|---|
| C/N=C(/O)Cl.N=NCN | 12.0 ± 0.6 | 27.4 ± 0.6 |
| CN1C(=O)NN1CN.Cl | 13.2 ± 0.6 | 37.5 ± 0.6 |
| C/N=C(\O)Cl.N/C=N\N | 2.4 ± 0.6 | 39.4 ± 0.6 |
| CN1N(N)CNC1(O)Cl | 11.9 ± 0.6 | 51.6 ± 0.7 |
| CN1N(CN)NC1(O)Cl | 23.4 ± 0.6 | 65.8 ± 0.6 |

CC(=O)C(O)(Br)OCN

| product | reaction energy (kcal/mol) | barrier (kcal/mol) |
|---|---|---|
| Br.CC(=O)C(=O)OCN | 2.5 ± 0.7 | 16.9 ± 0.7 |
| CC(=O)C(=O)Br.NCO | 15.6 ± 0.6 | 45.5 ± 0.6 |
| C=C(O)C(O)(Br)OCN | 14.5 ± 0.6 | 81.3 ± 0.6 |

CC1=C(F)CC(=O)CC1C

| product | reaction energy (kcal/mol) | barrier (kcal/mol) |
|---|---|---|
| C=C1[C@H](C)C[C@]2(O)C[C@]12F | 32.0 ± 0.7 | 74.2 ± 0.7 |
| C=C(C)/C(C)=C(/F)CC=O | 26.9 ± 0.7 | 76.4 ± 0.7 |
| C[C@]12C[C@H]1CC(=O)C[C@@H]2F | 8.6 ± 0.7 | 86.5 ± 2.1 |

CNC(C)CC#N

| product | reaction energy (kcal/mol) | barrier (kcal/mol) |
|---|---|---|
| C/C=N/C.C=C=N | 42.9 ± 0.5 | 51.7 ± 0.5 |
| C=C=N.C=CNC | 47.4 ± 0.5 | 64.2 ± 0.5 |
| C/C=N/C.CC#N | 15.0 ± 0.5 | 70.4 ± 0.5 |
| C=CCC#N.CN | 22.3 ± 0.5 | 74.2 ± 0.5 |
| CC1C[NH+]1C.[C-]#N | 76.3 ± 0.5 | 78.0 ± 0.5 |
| CC1CC(=N)CN1 | 0.8 ± 0.5 | 96.4 ± 0.6 |
| CNC1C[C]NC1 | 42.1 ± 0.5 | 96.4 ± 0.5 |

CC(C)/C=C/C(C)CP

| product | reaction energy (kcal/mol) | barrier (kcal/mol) |
|---|---|---|
| C/C=C/CC(C)C.C=P | 24.8 ± 0.6 | 45.5 ± 0.6 |
| CC(C)C[C@H]1PC[C@@H]1C | -6.2 ± 0.6 | 51.4 ± 2.1 |
| CC(C)[C@H]1C[C@@H](C)CP1 | -20.8 ± 0.6 | 77.0 ± 0.6 |
| CC(C)[C@H]1C[C@H](C)CP1 | -19.9 ± 0.6 | 82.0 ± 0.6 |

C=CSC#CC=C1N=N1

| product | reaction energy (kcal/mol) | barrier (kcal/mol) |
|---|---|---|
| C#CC#CSC=C.N#N | -59.5 ± 0.6 | 24.4 ± 0.6 |
| C#C/C(=N\C#N)SC=C | -55.5 ± 0.6 | 47.2 ± 0.6 |
| C=CN1N=C1C=C=C=S | 0.5 ± 0.7 | 59.2 ± 2.1 |

BrC1=NCCC1.FC1OC=C1Br

| product | reaction energy (kcal/mol) | barrier (kcal/mol) |
|---|---|---|
| F[C@H]1O[C@@H](N2CCC=C2Br)[C@@H]1Br | -28.2 ± 0.8 | 33.3 ± 0.8 |
| F[C@H]1O[C@H]([C@]2(Br)CCC=N2)[C@H]1Br | -42.2 ± 0.8 | 35.0 ± 0.9 |
| F[C@H]1OC[C@]1(Br)N1CCC=C1Br | -25.8 ± 0.8 | 45.7 ± 0.8 |
| F[C@H]1O[C@@H]([C@H]2CN=C(Br)C2)[C@@H]1Br | -40.7 ± 0.8 | 78.0 ± 0.8 |